Calculated reaction energies (electronic energies, gas phase; products apart, ions in contact; closed-shell steps only)

Start: CO/C=C(/C)C(C)(O)Cl
  CO/C=C(/C)C(C)=O.Cl   ΔE = 6.1 ± 0.6 kcal/mol  (loss of hydrogen chloride)
  C.CO/C=C(/C)C(=O)Cl   ΔE = 6.4 ± 0.6 kcal/mol  (loss of methane)

Start: CC(C)(C)[NH+]=C=NCC1CC1
  C=C(C)CN=C=[NH+]C(C)(C)C   ΔE = -6.8 ± 0.8 kcal/mol
  C.CC(C)=[N+]=C=NCC1CC1   ΔE = 14.6 ± 0.8 kcal/mol  (loss of methane)
  CC(C)(C)[N+]#CNCC1CC1   ΔE = -0.4 ± 0.8 kcal/mol

Start: C=C(O)C1(C(=C)O)CC1
  CC1(O)CC(=O)C12CC2   ΔE = -8.2 ± 0.4 kcal/mol
  C=C(O)C1(C(C)=O)CC1   ΔE = -13.6 ± 0.4 kcal/mol  ([1,3] hydrogen shift)
  C=C=C(CCO)C(=C)O   ΔE = 9.8 ± 0.4 kcal/mol
  C#CC1(C(=C)O)CC1.O   ΔE = 31.4 ± 0.4 kcal/mol  (loss of water)
  CC1(O)C=C(O)C12CC2   ΔE = 7.4 ± 0.4 kcal/mol

Start: CC(Br)(NNC#N)ON
  Br.C/C(=N\NC#N)ON   ΔE = 10.2 ± 0.7 kcal/mol  (loss of hydrogen bromide)
  C/[NH+]=C(\Br)ON.[N-]=C=N   ΔE = 14.0 ± 0.6 kcal/mol

Start: SC1=CC=CC1
  SC1=CCC=C1   ΔE = 0.2 ± 0.4 kcal/mol  ([1,5] hydrogen shift)
  SC1C=CC=C1   ΔE = 2.7 ± 0.4 kcal/mol  ([1,5] hydrogen shift)
  S=C1CC=CC1   ΔE = 0.5 ± 0.4 kcal/mol

Start: CC1COP(CN)C1
  C=N.CC1COPC1   ΔE = 26.8 ± 0.6 kcal/mol
  CC1CNCP(O)C1   ΔE = -9.8 ± 0.6 kcal/mol
  C=P1(N)CC(C)CO1   ΔE = -2.0 ± 0.6 kcal/mol  ([1,2] shift of a group)
  C=C(C)CP(O)CN   ΔE = 5.8 ± 0.6 kcal/mol